Calculated relative energies of isomers, eV (gas phase, no zero-point energy; best shapes found; ±0.02 eV)

NC(=O)C1(Cl)CC1  0.00
NC1(Cl)CCC1=O  0.52
NC1(O)CC=C1Cl  1.18
N[C@]12CC[C@@]1(Cl)O2  1.67

C[C@]1(Br)CO[C@H](N)C1  0.00
C[C@]1(Br)CO[C@@H](N)C1  0.00
CC(Br)(CO)CC=N  0.38
CC(Br)(/C=C/N)CO  0.43

C[C@H]1NNC[C@]1(F)Br  0.00
C[C@H]1NN[C@H](Br)[C@@H]1F  0.02
C=CC(F)(Br)CNN  0.71
C[C-]1N[NH2+]CC1(F)Br  2.95

C[C@]1(F)CO[C@]2(C)CP12  0.00
C[C@]12CP1[C@@](C)(F)CO2  0.03
C=C1CP1C(C)(F)CO  0.94

CC/C=C1/CN=CN1  0.00
C=CNCC(=N)C=C  0.83
C1=C2CNC(CC1)N2  1.33
C1C[C@H]2N[C@]3(C1)CN23  2.17
C1=C2CNC(C[CH-]1)[NH2+]2  2.46

N#CCC1C=NN=N1  0.00
N#CC/C=C/N=[N+]=[N-]  0.23
N#C/C=C/C=N\N=N  0.79
N#CCC=C=NN=N  1.42